Lowest calculated barriers found (gas phase, no zero-point energy; relative to separate molecules; products apart, ions in contact; closed-shell steps only)

From O=CNC(=O)F
- O=C(F)/N=C/O: barrier 2.04 ± 0.02 eV   ΔE = 0.56 ± 0.02 eV  ([1,3] hydrogen shift)
- N=C(F)OC=O: barrier 2.10 ± 0.02 eV   ΔE = 1.04 ± 0.02 eV  ([1,3] shift of a group)
- F.O=C=NC=O: barrier 2.22 ± 0.02 eV   ΔE = 0.86 ± 0.02 eV  (loss of hydrogen fluoride)
- N=C=O.O=CF: barrier 2.40 ± 0.02 eV   ΔE = 0.79 ± 0.02 eV  (loss of isocyanic acid)
- O=C/N=C(/O)F: barrier 2.50 ± 0.02 eV   ΔE = 1.05 ± 0.02 eV  ([1,3] hydrogen shift)

From CSC1C(Cl)=C(CN)SN1S
- CSC1C(Cl)[C-](CN)[S+]2SN12: barrier 1.58 ± 0.03 eV   ΔE = 1.16 ± 0.04 eV
- C[S-].NCC(=S)/C(Cl)=C\N=[SH+]: barrier 2.26 ± 0.09 eV   ΔE = 2.07 ± 0.09 eV
- C=N.CSC1C(Cl)=CSN1S: barrier 3.35 ± 0.03 eV   ΔE = 1.12 ± 0.03 eV

From C=C1CNC(F)C1=O
- C=C1CN=CC1=O.F: barrier 1.89 ± 0.02 eV   ΔE = 0.34 ± 0.02 eV  (loss of hydrogen fluoride)
- C=CC(=O)C(F)N=C: barrier 3.50 ± 0.03 eV   ΔE = 0.77 ± 0.02 eV
- C=C(C=N)C(=O)CF: barrier 3.82 ± 0.09 eV   ΔE = 0.57 ± 0.02 eV
- C=C1CNC(F)=C1O: barrier 3.90 ± 0.02 eV   ΔE = 0.55 ± 0.02 eV  ([1,3] hydrogen shift)
- C=C1CN2[C@H](F)[C@]12O: barrier 3.99 ± 0.03 eV   ΔE = 1.90 ± 0.02 eV

From C[C@]1(C=S)CO[C@@H]1N
- CC1=CSC(N)OC1: barrier 0.79 ± 0.03 eV   ΔE = -0.80 ± 0.02 eV  ([1,3] shift of a group)
- C=C(C)C=S.NC=O: barrier 1.18 ± 0.02 eV   ΔE = -0.53 ± 0.02 eV  (retro-[2+2] cycloaddition)
- C/C(=C\S)COC=N: barrier 1.37 ± 0.02 eV   ΔE = -0.43 ± 0.02 eV
- C/C(C=S)=C\N.C=O: barrier 1.59 ± 0.03 eV   ΔE = 0.14 ± 0.02 eV  (retro-[2+2] cycloaddition)
- CC(C=N)(C=S)CO: barrier 2.57 ± 0.02 eV   ΔE = -0.18 ± 0.02 eV

From CC/C=C(\CCl)C(S)CCC
- CC/C=C\CCl.CCCC=S: barrier 3.43 ± 0.03 eV   ΔE = 1.10 ± 0.03 eV
- CC/C=C1\CC1(S)CCC.Cl: barrier 3.48 ± 0.03 eV   ΔE = 1.44 ± 0.03 eV  (loss of hydrogen chloride)

From C=C=C/C=C/[SiH2]C=C
- C=C1C=C[C@H]2[SiH2][C@H]2C1: barrier 1.76 ± 0.02 eV   ΔE = -0.82 ± 0.03 eV
- C=C1C=C[C@H]2[SiH2][C@@H]2C1: barrier 1.97 ± 0.02 eV   ΔE = 0.03 ± 0.03 eV
- C=C/C=C\C1[SiH2]C1=C: barrier 3.13 ± 0.03 eV   ΔE = 0.51 ± 0.03 eV
- C=C1C=CC[SiH2]C1=C: barrier 3.56 ± 0.09 eV   ΔE = -1.45 ± 0.03 eV

From C=C(S)C(F)(C=O)CO
- OC[C@]1(F)C(=S)C[C@@H]1O: barrier 1.67 ± 0.03 eV   ΔE = 0.29 ± 0.03 eV
- C/C(S)=C(/F)C=O.C=O: barrier 1.83 ± 0.03 eV   ΔE = 0.73 ± 0.03 eV  (loss of formaldehyde)
- C=C1S[C@H](O)[C@]1(F)CO: barrier 1.97 ± 0.03 eV   ΔE = 0.03 ± 0.03 eV
- C=C=S.O/C=C(/F)CO: barrier 2.08 ± 0.03 eV   ΔE = 1.51 ± 0.03 eV
- C=C(S)[C@]1(F)CO[C@H]1O: barrier 2.35 ± 0.03 eV   ΔE = 0.44 ± 0.03 eV
- CC(=S)C(F)(C=O)CO: barrier 2.51 ± 0.03 eV   ΔE = -0.10 ± 0.03 eV  ([1,3] hydrogen shift)
- C=C(S)/C(C=O)=C/O.F: barrier 2.52 ± 0.03 eV   ΔE = -0.16 ± 0.03 eV  (loss of hydrogen fluoride)

From C=C(F)C(=C)C(C)OCO
- C=C(F)C(=C)C(C)O.C=O: barrier 2.11 ± 0.03 eV   ΔE = 0.76 ± 0.03 eV  (loss of formaldehyde)
- C=C(F)[C@H]1COCO[C@H]1C: barrier 2.96 ± 0.03 eV   ΔE = -0.43 ± 0.03 eV
- C=C1[C@H](C)O[C@@H](O)[C@]1(C)F: barrier 2.97 ± 0.09 eV   ΔE = -0.99 ± 0.03 eV

From B[C@H](F)[C@H](C)N.N[C@@]12C[C@@H]1C=N2
- C[C@H](N)[C@@H](F)[BH2-][C@H]1C=[N+]=C(N)C1: barrier -0.12 ± 0.04 eV   ΔE = -2.99 ± 0.04 eV

From C=C/C(CCN)=C(\O)S
- C/C=C(/CCN)C(=O)S: barrier 0.94 ± 0.03 eV   ΔE = -0.63 ± 0.03 eV  ([1,5] hydrogen shift)
- C=CC(=C=O)CCN.S: barrier 2.34 ± 0.03 eV   ΔE = 0.69 ± 0.03 eV  (loss of hydrogen sulfide)
- C=CC(=C)C(O)=S.CN: barrier 2.68 ± 0.03 eV   ΔE = 0.59 ± 0.03 eV  (loss of methylamine)
- C/C=C1\C[C@H](N)[C@]1(O)S: barrier 2.84 ± 0.09 eV   ΔE = 0.10 ± 0.03 eV

From CC(C)O[C@](C)(NO)[C@@H](C)O
- C=CO.CC(C)OC(C)NO: barrier 4.91 ± 0.03 eV   ΔE = 1.16 ± 0.03 eV

From Clc1ccc[nH]1.[CH2-][S+](C)C
- C[S+](C)C.Clc1ccc[n-]1: barrier -0.10 ± 0.03 eV   ΔE = -0.48 ± 0.03 eV  (hydrogen transfer between molecules)
- [CH2-][S+](C)CC1C=CC(Cl)N1: barrier 2.87 ± 0.03 eV   ΔE = -0.23 ± 0.03 eV  (addition)